Calculated reactions, lowest barriers found (electronic energies, gas phase; from a machine-learned potential, ±0.7 kcal/mol)

Start: C[C@@H]1C[C@H](N(C)CN)C1=S

| product | barrier (kcal/mol) | reaction energy (kcal/mol) |
|---|---|---|
| CC1=C(S)C(N(C)CN)C1 | 52.0 | 3.9 |
| C=CCC(C=S)N(C)CN | 63.6 | 5.6 |